Calculated reaction path (gas phase, no zero-point energy; machine-learned potential, ±0.02 eV)

N=CC1=CCBC1 → B/C=C(\C=C)C=N

Start (Å)
N 1.180 -1.979 1.822
C 0.570 -0.857 1.773
C 0.133 -0.154 0.569
C -0.481 1.042 0.594
C -0.826 1.577 -0.771
B -0.305 0.441 -1.726
C 0.333 -0.684 -0.831
H 1.326 -2.335 0.876
H 0.351 -0.367 2.720
H -0.703 1.570 1.514
H -0.347 2.540 -0.979
H -1.897 1.770 -0.895
H -0.377 0.433 -2.912
H -0.142 -1.660 -0.990
H 1.390 -0.842 -1.076

Saddle point (Å), 1.65 eV above the start
N 0.641 -2.292 1.905
C 0.270 -1.077 1.823
C 0.034 -0.293 0.594
C -0.242 1.065 0.606
C -0.529 1.629 -0.695
B 0.021 0.431 -1.738
C 0.118 -0.737 -0.738
H 0.765 -2.695 0.975
H 0.109 -0.543 2.758
H -0.142 1.659 1.510
H -0.289 2.683 -0.801
H -1.596 1.498 -0.920
H -0.455 0.261 -2.823
H 0.273 -1.790 -0.961
H 1.224 0.699 -1.807

Product (Å), +1.23 eV from the start
N 0.317 -2.309 1.861
C 0.131 -1.056 1.734
C 0.118 -0.254 0.482
C 0.018 1.192 0.644
C -0.642 1.981 -0.215
B 0.271 0.007 -2.061
C 0.162 -0.802 -0.758
H 0.466 -2.745 0.950
H -0.029 -0.489 2.650
H 0.502 1.634 1.508
H -0.644 3.056 -0.112
H -1.244 1.558 -1.010
H -0.336 -0.323 -3.030
H 0.096 -1.887 -0.825
H 1.017 0.933 -2.130

Changing bonds at start, saddle and product (Å; atoms numbered as listed): C5–B6 1.57, 1.68, 2.85; C7–H15 1.10, 2.11, 2.37; B6–H15 2.22, 1.23, 1.19